Isomers by computed energy, eV (electronic energies, gas phase; best shapes found; from a machine-learned potential, ±0.018 eV)

C=C(C=O)CCl < O=C/C=C/CCl < OC1(CCl)C=C1 < OC1C=C1CCl
0.00, 0.05, 1.71, 1.79